[1,3] hydrogen shift, calculated reaction energy and barrier (gas phase, electronic energies; closed-shell steps only; machine-learned potential, ±0.6 kcal/mol)

(reaction energy, barrier; kcal/mol)
CCC(CF)O/N=C/O → CCC(CF)ONC=O: -2.9, 41.9
COC(=O)c1ccc(O)[nH]1 → CO/C([O-])=C1/C=CC(=O)[NH2+]1: 26.2, 66.3
CC(=O)Nc1ccc(N)[nH]1 → C/C([O-])=N/C1=CC=C(N)[NH2+]1: 49.5, 73.7
COC(=O)C(Cl)C[S-] → CO/C([O-])=C(\Cl)CS: 16.7, 37.3
N#CC(C=O)C(=O)F → N#C/C(=C/O)C(=O)F: -12.0, 54.6
CC/C(=C(\N)C#N)C(C)N → CC[C@H](C(=N)C#N)[C@@H](C)N: 2.5, 75.8
COc1ccc(C)[nH]1 → C[OH+][c-]1ccc(C)n1: 59.5, 67.0
C=C/C=N/CC(=N)CC → C=C/C=N/C=C(/N)CC: -3.0, 88.9
NC(=O)C(Cl)C[S-] → N/C([O-])=C(/Cl)CS: 26.1, 41.2
CC(=O)[C@H]1CC[C@@H]1Cl → C=C(O)[C@H]1CC[C@@H]1Cl: 10.8, 69.5